Computed reactant, transition state and product (electronic energies, gas phase; from a machine-learned potential, ±0.6 kcal/mol)

NCC(O)NC[SiH3] → NCC=O.NC[SiH3]

19
reactant, positions in Å
N 0.5 -1.4 -1.8
C 1.2 -0.6 -0.9
C 0.5 0.8 -0.7
O 0.5 1.4 -2.0
N -0.9 0.6 -0.3
C -1.3 0.8 1.1
Si -0.5 -0.4 2.4
H 0.5 -1.0 -2.7
H 0.9 -2.3 -1.8
H 2.2 -0.3 -1.2
H 1.3 -1.1 0.1
H 0.9 1.4 0.1
H -0.3 1.9 -2.0
H -1.2 -0.3 -0.7
H -1.0 1.8 1.3
H -2.4 0.7 1.2
H -1.1 -0.1 3.7
H 0.9 -0.3 2.4
H -0.9 -1.8 2.0

19
transition state, 34.6 kcal/mol above the reactant
N 0.5 -1.4 -1.9
C 1.4 -0.7 -0.9
C 0.7 0.7 -0.7
O 0.5 1.4 -1.8
N -0.8 0.5 -0.4
C -1.3 0.9 1.0
Si -0.7 -0.2 2.4
H 0.5 -0.9 -2.7
H 0.9 -2.3 -2.1
H 2.4 -0.5 -1.3
H 1.4 -1.2 0.0
H 1.2 1.2 0.2
H -0.7 1.3 -1.3
H -1.1 -0.4 -0.6
H -1.0 1.9 1.2
H -2.4 0.9 1.0
H -1.4 0.2 3.6
H 0.8 -0.2 2.5
H -1.1 -1.6 2.0

19
product, 7.8 kcal/mol relative to the reactant
N 0.6 -1.3 -1.6
C 1.7 -0.6 -1.0
C 1.7 0.9 -1.4
O 1.2 1.3 -2.4
N -0.8 1.0 0.1
C -1.8 0.8 1.1
Si -1.2 -0.6 2.3
H 0.6 -0.9 -2.6
H 0.8 -2.3 -1.6
H 2.7 -0.9 -1.2
H 1.6 -0.6 0.1
H 2.3 1.6 -0.8
H -1.1 1.8 -0.5
H -0.8 0.2 -0.5
H -1.9 1.7 1.7
H -2.8 0.5 0.8
H -2.2 -0.9 3.3
H 0.1 -0.1 3.0
H -0.8 -1.8 1.5

Changing bonds at start, saddle and product (Å; atoms numbered as listed): C3–N5 1.44, 1.53, 2.96; O4–H13 0.96, 1.38, 2.97; N5–H13 2.25, 1.20, 1.01


B/C=N/C(C)=C\N[SiH3] → [BH3-]/C=[N+]1\[SiH2]NC=C1C

19
reactant, positions in Å
B 0.1 2.9 0.2
C 0.4 1.6 -0.6
N 0.1 0.5 -0.1
C 0.3 -0.7 -0.8
C 1.1 -0.7 -2.1
C -0.1 -1.8 -0.2
N -0.7 -1.7 1.0
Si -1.1 -0.3 2.0
H -0.5 2.8 1.2
H 0.4 4.0 -0.2
H 1.0 1.7 -1.5
H 1.1 -1.7 -2.5
H 0.5 -0.1 -2.9
H 2.1 -0.3 -2.0
H 0.0 -2.8 -0.6
H -1.0 -2.6 1.4
H -2.1 0.6 1.4
H 0.1 0.4 2.5
H -1.7 -1.0 3.1

19
transition state, 5.0 kcal/mol above the reactant
B 0.1 2.7 0.6
C 0.4 1.6 -0.4
N 0.0 0.4 -0.2
C 0.3 -0.8 -0.9
C 0.8 -0.7 -2.3
C -0.0 -1.9 -0.2
N -0.5 -1.7 1.1
Si -0.9 -0.1 1.7
H -1.0 3.0 1.0
H 1.0 3.4 0.9
H 0.9 1.8 -1.4
H 0.9 -1.7 -2.7
H 0.2 -0.1 -3.0
H 1.8 -0.2 -2.3
H 0.1 -2.9 -0.6
H -0.7 -2.6 1.6
H -2.1 0.5 1.2
H 0.1 0.9 2.2
H -1.4 -0.7 3.1

19
product, -20.6 kcal/mol relative to the reactant
B -0.1 2.5 0.9
C 0.3 1.5 -0.2
N 0.0 0.2 -0.0
C 0.3 -0.9 -0.9
C 1.0 -0.7 -2.2
C -0.2 -2.0 -0.3
N -0.8 -1.9 0.9
Si -0.8 -0.2 1.5
H -0.8 3.3 0.5
H 0.9 3.0 1.4
H 0.8 1.7 -1.2
H 1.1 -1.7 -2.7
H 0.4 -0.0 -2.8
H 2.0 -0.3 -2.0
H -0.1 -3.0 -0.8
H -1.2 -2.7 1.3
H -2.2 0.2 1.6
H -0.6 1.8 1.8
H -0.1 -0.2 2.7

Bond lengths, start to saddle to product (Å; atoms in order): Si8–H18 1.47, 1.50, 2.08; B1–H18 3.45, 2.45, 1.24; N3–Si8 2.54, 2.16, 1.81


CSSCCc1ccccc1 → CS.S=CCc1ccccc1 (loss of methanethiol)

23
reactant, positions in Å
C 1.4 -1.6 -1.4
S 1.7 -2.3 0.2
S -0.2 -3.1 0.7
C -0.9 -1.7 1.7
C 1.6 -0.0 -1.4
C 0.5 0.7 -0.6
C -0.8 0.8 -1.2
C -1.8 1.4 -0.5
C -1.5 2.0 0.8
C -0.2 1.9 1.3
C 0.8 1.3 0.6
H 2.2 -2.0 -2.1
H 0.4 -1.8 -1.7
H -0.3 -1.4 2.5
H -1.1 -0.9 1.0
H -1.9 -2.1 2.0
H 2.6 0.2 -0.9
H 1.6 0.3 -2.4
H -1.0 0.3 -2.1
H -2.8 1.5 -0.9
H -2.3 2.5 1.3
H 0.0 2.4 2.3
H 1.8 1.2 1.0

23
transition state, 70.9 kcal/mol above the reactant
C 1.7 -1.5 -1.2
S 2.0 -2.1 0.4
S -0.2 -2.9 0.5
C -1.1 -1.7 1.5
C 1.6 -0.0 -1.5
C 0.6 0.7 -0.7
C -0.8 0.8 -1.1
C -1.7 1.4 -0.4
C -1.4 2.0 0.8
C -0.1 1.9 1.3
C 0.9 1.3 0.6
H 2.1 -2.2 -2.0
H 0.3 -2.2 -0.7
H -1.0 -1.9 2.5
H -0.8 -0.7 1.2
H -2.2 -1.8 1.3
H 2.6 0.4 -1.3
H 1.4 0.0 -2.5
H -1.0 0.3 -2.1
H -2.7 1.5 -0.8
H -2.2 2.6 1.4
H 0.2 2.4 2.2
H 1.9 1.2 0.9

23
product, 25.5 kcal/mol relative to the reactant
C 2.5 -1.1 -1.1
S 2.2 -1.8 0.3
S -1.5 -2.9 0.7
C -1.2 -1.7 2.0
C 1.8 0.1 -1.7
C 0.6 0.7 -0.9
C -0.7 0.5 -1.3
C -1.7 1.0 -0.5
C -1.5 1.7 0.6
C -0.2 1.9 1.0
C 0.9 1.4 0.3
H 3.3 -1.4 -1.7
H -1.2 -2.1 -0.3
H -1.3 -2.2 2.9
H -0.2 -1.3 1.9
H -2.0 -0.9 2.0
H 2.6 0.9 -1.8
H 1.5 -0.1 -2.7
H -0.9 -0.1 -2.2
H -2.7 0.8 -0.9
H -2.3 2.1 1.2
H 0.0 2.5 1.9
H 1.9 1.6 0.6

Changing bonds at start, saddle and product (Å; atoms numbered as listed): C1–H13 1.09, 1.62, 3.87; S2–S3 2.03, 2.37, 3.80; S3–H13 2.83, 1.57, 1.34